Isomers, calculated energies in kJ/mol (gas phase, no zero-point energy; best shapes found; from a machine-learned potential, ±3 kJ/mol)

isomer,energy
CN(SS)C(C)(CS)NO,0
C[NH+](S[S-])C(C)(CS)NO,54
C[NH+](SS)C(C)(CS)[N-]O,251